Calculated reaction energies (gas phase, no zero-point energy; relative to separate molecules; products apart, ions in contact; closed-shell steps only; machine-learned potential)

reactant: CC(C)[CH:2](C=[CH2:1])[SiH3:3]
product: CC(C)/[CH:2]=C\[CH2:1][SiH3:3]
bonds: broken C2-Si3; formed C1-Si3
reaction energy: -3.2 ± 0.5 kcal/mol

reactant: CC(C)C([CH:2]=[CH2:1])[SiH3:3]
product: CC(C)[C@@H]1[C@H:2]([CH3:1])[SiH2:3]1
bonds: broken Si3-H4; formed C1-H4, C2-Si3
reaction energy: 8.5 ± 0.5 kcal/mol

reactant: C[CH:3]([CH:2]([SiH3])C=[CH2:1])[CH3:4]
product: C[CH:3]=[CH2:4].[SiH3]/[CH:2]=C/[CH3:1]
bonds: broken C2-C3, C4-H5; formed C1-H5
reaction energy: 20.7 ± 0.5 kcal/mol

reactant: CC(C)C([CH:2]=[CH2:1])[SiH3:3]
product: CC(C)C1[CH2:2][CH2:1][SiH2:3]1
bonds: broken Si3-H4; formed C1-Si3, C2-H4
reaction energy: -7.0 ± 0.5 kcal/mol

reactant: C[CH:5](C)[CH:3]([CH:2]=[CH2:1])[SiH3:4]
product: C[C:5](C)=[CH:3][CH:2]([CH3:1])[SiH3:4]
bonds: broken C3-Si4, C5-H6; formed C1-H6, C2-Si4
reaction energy: -3.9 ± 0.5 kcal/mol

reactant: C[C@H]1O[C@@H:1](C)[S:4][C@@H:3](C)C1=[O:2]
product: CC(O[C:1](C)=[S:4])/C([OH:2])=[CH:3]\C
bonds: broken C1-H5, C3-S4; formed O2-H5
reaction energy: 12.7 ± 0.7 kcal/mol

reactant: C[C@@H]1O[C@H:2]([CH3:1])[S:3][C@H](C)C1=O
product: C[C@H](O[CH:2]=[CH2:1])C(=O)[C@@H](C)[SH:3]
bonds: broken C1-H4, C2-S3; formed S3-H4
reaction energy: 21.1 ± 0.7 kcal/mol

reactant: C[C@H]1S[C@@H:2]([CH3:1])[O:3][C@@H](C)C1=O
product: C[C@@H](S[CH:2]=[CH2:1])C(=O)[C@H](C)[OH:3]
bonds: broken C1-H4, C2-O3; formed O3-H4
reaction energy: 14.1 ± 0.7 kcal/mol

reactant: C[C@@H]1O[C@H](C)[S:3][C@H:1]([CH3:2])C1=O
product: C[C@H](O[C@H](C)[SH:3])C(=O)[CH:1]=[CH2:2]
bonds: broken C1-S3, C2-H4; formed S3-H4
reaction energy: 20.7 ± 0.7 kcal/mol

reactant: C[C@H]1O[C@@H:1](C)C(=[O:2])[C@@H](C)S1
product: C[C@H]1O[C:1](C)=C([OH:2])[C@@H](C)S1
bonds: broken C1-H3; formed O2-H3
reaction energy: 9.1 ± 0.7 kcal/mol

reactant: C[C@@H]1O[C@H]([CH3:1])S[C@H](C)[C:2]1=[O:3]
product: C[C@@H]1O[C@H]2S[C@H](C)[C@:2]1([OH:3])[CH2:1]2
bonds: broken C1-H4; formed C1-C2, O3-H4
reaction energy: -0.5 ± 0.7 kcal/mol

reactant: CCC[C:1]1(Cl)C=C[C:2]1=O
product: CCC/[C:1](Cl)=C\C=[C:2]=O
bonds: broken C1-C2
reaction energy: -2.2 ± 0.6 kcal/mol

reactant: ClC1(CC[CH3:1])C=C[C:2]1=[O:3]
product: Cl[C@]12C=C[C@@:2]1([OH:3])[CH2:1]CC2
bonds: broken C1-H4; formed C1-C2, O3-H4
reaction energy: -5.3 ± 0.6 kcal/mol

reactant: CC[C@H:1](N)[C@@:2](C)(CS)[SH:3]
product: CC/[C:1](N)=[C:2](\C)CS.[SH2:3]
bonds: broken C1-H4, C2-S3; formed S3-H4
reaction energy: 13.5 ± 0.6 kcal/mol

reactant: C[C@@](S)(CS)[C@H:2]([CH2:1]C)[NH2:3]
product: CC(S)(CS)/[CH:2]=[CH:1]/C.[NH3:3]
bonds: broken C1-H4, C2-N3; formed N3-H4
reaction energy: 13.1 ± 0.6 kcal/mol

reactant: CC[C@H](N)[C@:1](C)(S)[CH2:2][SH:3]
product: CC[C@H](N)[C@H:1](C)S.[CH2:2]=[S:3]
bonds: broken C1-C2, S3-H4; formed C1-H4
reaction energy: 26.1 ± 0.6 kcal/mol

reactant: CC[C@H:1](N)[C@:2](C)(S)[CH2:3][SH:4]
product: CC[CH:1](N)[CH2:3][C:2](C)(S)[SH:4]
bonds: broken C1-C2, C3-S4; formed C1-C3, C2-S4
reaction energy: -0.6 ± 0.6 kcal/mol

reactant: C[C@@](S)(CS)[C@H:2]([CH2:1]C)[NH2:3]
product: CC(S)(CS)[CH:2]=[NH:3].C[CH3:1]
bonds: broken C1-C2, N3-H4; formed C1-H4
reaction energy: 15.9 ± 0.6 kcal/mol

reactant: COO[C:1]1(C)C(=[O:2])C[C:3]1(O)[OH:4]
product: COO/[C:1](C)=C(\C[C:3](O)=[O:4])[OH:2]
bonds: broken C1-C3, O4-H5; formed O2-H5
reaction energy: -18.6 ± 0.4 kcal/mol

reactant: COOC1(C)C(=O)C[C:1]1([OH:2])[OH:3]
product: COOC1(C)C(=O)C[C:1]1=[O:2].[OH2:3]
bonds: broken C1-O3, O2-H4; formed O3-H4
reaction energy: 16.0 ± 0.5 kcal/mol

reactant: CC(O)/C(C(NN)=[CH2:1])=[CH:2]\C
product: C[C@@H](O)C1=C(NN)[CH2:1][C@@H:2]1C
bonds: formed C1-C2
reaction energy: 6.5 ± 0.7 kcal/mol

reactant: C/C=[C:2](/C(NN)=[CH2:1])[CH:3](C)[OH:4]
product: CC=[C:2]=C(NN)[CH3:1].C[CH:3]=[O:4]
bonds: broken C2-C3, O4-H5; formed C1-H5
reaction energy: 26.7 ± 0.7 kcal/mol

reactant: C=C(NN)/[C:1](=C/C)[CH:2](C)[OH:3]
product: C=C(NN)/[CH:1]=C/C.C[CH:2]=[O:3]
bonds: broken C1-C2, O3-H4; formed C1-H4
reaction energy: 11.6 ± 0.7 kcal/mol

reactant: C=C(NN)/C(=C/C)[CH:1]([CH3:2])[OH:3]
product: C=C(NN)/C(=C/C)[CH:1]=[O:3].[CH4:2]
bonds: broken C1-C2, O3-H4; formed C2-H4
reaction energy: 12.5 ± 0.7 kcal/mol

reactant: C=N[C:1](=C=[N:2][CH2:3][CH3:4])NN
product: C=N[CH:1](C#[N:2])NN.[CH2:3]=[CH2:4]
bonds: broken N2-C3, C4-H5; formed C1-H5
reaction energy: -0.2 ± 0.7 kcal/mol

reactant: C[CH2:3][N:2]=C=C(N=[CH2:1])NN
product: C[CH2:3][CH2:1]/N=C(\C#[N:2])NN
bonds: broken N2-C3; formed C1-C3
reaction energy: -42.1 ± 0.6 kcal/mol

reactant: CCN=C=C(N[NH2:3])[N:2]=[CH2:1]
product: CCN=C=C1N[NH:3][CH2:1][NH:2]1
bonds: broken N3-H4; formed C1-N3, N2-H4
reaction energy: -6.9 ± 0.6 kcal/mol

reactant: C=NC(NN)=[C:1]=N[CH2:2]C
product: C=N/C(NN)=[CH:1]\N=[CH:2]\C
bonds: broken C2-H3; formed C1-H3
reaction energy: -17.6 ± 0.6 kcal/mol

reactant: CCN=C=[C:2](N=[CH2:1])[NH:3][NH2:4]
product: CCN=C=[C:2]=N[CH3:1].[NH:3]=[NH:4]
bonds: broken C2-N3, N4-H5; formed C1-H5
reaction energy: 34.2 ± 0.7 kcal/mol

reactant: COC(N)[C:1](=C=[N:2][CH2:3][OH:4])OC
product: CO[C@@H](N)[C@@H:1](C#[N:2])OC.[CH2:3]=[O:4]
bonds: broken N2-C3, O4-H5; formed C1-H5
reaction energy: -11.5 ± 0.8 kcal/mol

reactant: CO[C:1](=C=[N:2]CO)[CH:3](OC)[NH2:4]
product: CO[C:1]#C[NH:2]CO.CO[CH:3]=[NH:4]
bonds: broken C1-C3, N4-H5; formed N2-H5
reaction energy: 26.3 ± 0.8 kcal/mol

reactant: COC(=O)C[N+:1](=O)[O:2][C:3](C)(C)[CH3:4]
product: COC(=O)C[N:1]=O.C[C:3](C)=[O+:2][CH3:4]
bonds: broken N1-O2, C3-C4; formed O2-C4
reaction energy: -9.8 ± 0.8 kcal/mol

reactant: COC(=O)[CH2:1][N+:2](=O)[O:3]C(C)(C)C
product: COC(=O)[CH2:1][O:3]C(C)(C)C.[O+]#[N:2]
bonds: broken C1-N2, N2-O3; formed C1-O3
reaction energy: -7.9 ± 0.8 kcal/mol

reactant: O=C(Cl)[C:1]1(F)[O:2][NH:3][C:4]1=S
product: O=C(Cl)[C:1](F)=[O:2].S=[C:4]=[NH:3]
bonds: broken C1-C4, O2-N3
reaction energy: -54.6 ± 0.7 kcal/mol

reactant: F[C:3]1([C:2](Cl)=[O:1])[O:4][NH:5][C:6]1=[S:7]
product: F[C:3]([C:2](Cl)([OH:1])[S:7][C:6]#[N:5])=[O:4]
bonds: broken C3-C6, O4-N5, N5-H8; formed O1-H8, C2-S7
reaction energy: -54.4 ± 0.7 kcal/mol

reactant: F[C:2]1(C(Cl)=[O:1])O[NH:3][C:4]1=S
product: F/[C:2](O[N:3]=[C:4]=S)=C(\Cl)[OH:1]
bonds: broken C2-C4, N3-H5; formed O1-H5
reaction energy: 16.8 ± 0.6 kcal/mol

reactant: CC1OC[C:1]2=[C:2]1OO2.NOC(O)[OH:3]
product: C[C@H]1OC[C@@H:1]2OO[C@:2]12[O:3][C@@H](O)ON
bonds: broken O3-H4; formed C1-H4, C2-O3
reaction energy: -54.6 ± 0.9 kcal/mol

reactant: FC(Cl)(/C=[N:3]/[CH2:2][OH:1])/C(Cl)=C\Cl
product: FC(Cl)(C=[NH:3])/C(Cl)=C\Cl.[O:1]=[CH2:2]
bonds: broken O1-H4, C2-N3; formed N3-H4
reaction energy: 19.1 ± 0.8 kcal/mol

reactant: O[CH2:1]/N=[CH:2]/C(F)(Cl)/[C:3](Cl)=[CH:4]\Cl
product: O/[CH:1]=N\[C@@H:2]1[C@](F)(Cl)[C@:3]1(Cl)[CH2:4]Cl
bonds: broken C1-H5; formed C2-C3, C4-H5
reaction energy: -3.5 ± 0.8 kcal/mol

reactant: O[CH2:1]/N=[CH:2]/C(F)(Cl)/[C:3](Cl)=[CH:4]\Cl
product: O/[CH:1]=N/[C@H:2]1[C@](F)(Cl)[C@:3]1(Cl)[CH2:4]Cl
bonds: broken C1-H5; formed C2-C3, C4-H5
reaction energy: -3.7 ± 0.8 kcal/mol